Isomers by computed energy, kcal/mol (electronic energies, gas phase; best shapes found; from a machine-learned potential)

| isomer | energy |
|---|---|
| CSC1=CCC(C(C)=O)CO1 | 0 |
| CS/C=C/CC(C=O)C(C)=O | 7 ± 1 |
| C=CC(O/C=C/C(C)=O)SC | 19 ± 1 |

---

| isomer | energy |
|---|---|
| c1cc2c([nH]1)=NCN=2 | 0 |
| C=NC(=N)/C=C\C#N | 19 ± 1 |
| C=NC1=NC1CC#N | 42 ± 1 |
| C=N[C@]12N[C@H]1[C@@H]2C#N | 65 ± 1 |
| C1=CC2NC2=NCN=1 | 82 ± 1 |

---

| isomer | energy |
|---|---|
| CC1(C=O)SC1=O | 0 |
| CC(=C=S)OC=O | 11 ± 1 |
| C[C@]12O[C@H]1OC2=S | 35 ± 1 |

---

| isomer | energy |
|---|---|
| CSC(NN)C(=O)C(=S)CN | 0 |
| CS[C@H]1NN[C@@]1(O)C(=S)CN | 10 ± 1 |
| CS/C=[NH+]\N/C(O)=C(/[S-])CN | 24 ± 2 |

---

| isomer | energy |
|---|---|
| CC1=C(O)C(=N)C1=O | 0 |
| CC1C(=O)C(=N)C1=O | 9 ± 1 |
| CC(=C=O)C(O)=C=N | 29 ± 1 |
| C/C([C]O)=C(\O)C#N | 50 ± 1 |

---

| isomer | energy |
|---|---|
| C=C1S[C@H]2CO[C@H](O2)C1=O | 0 |
| C=C1SC=COC(O)C1=O | 5 ± 1 |
| C=C1SC(C=O)OCC1=O | 7 ± 1 |
| CC(=S)C(=O)C1OC=CO1 | 19 ± 1 |

---

| isomer | energy |
|---|---|
| CN[SiH2]N | 0 |
| CNN[SiH3] | 54 ± 1 |
| CN(N)[SiH3] | 54 ± 1 |

---

| isomer | energy |
|---|---|
| C/C=C(\C=S)C(C)=C=NS | 0 |
| C/C=C(/C=S)C(C)=C=NS | 0 |
| C=C/C(=C\S)C(C)=C=NS | 3 ± 1 |

---

| isomer | energy |
|---|---|
| CC[C@]1(C)CCN(C)[C@H]1O | 0 |
| CC[C@H]1N(C)CC[C@]1(C)O | 2 ± 1 |
| C/C=C(/C)C(O)N(C)CC | 19 ± 1 |
| C=C(CC)C(O)N(C)CC | 19 ± 1 |

---

| isomer | energy |
|---|---|
| C=C1C=C(O)C(=O)C1 | 0 |
| C[C@]12C[C@H]1C(=O)C2=O | 29 ± 1 |
| C=C1CC1C(O)=C=O | 65 ± 1 |
| OC#COCC1=CC1 | 122 ± 1 |